Calculated barriers (gas phase, electronic energies; closed-shell steps only)

reactant: O=C(O)CCC[O:1]S(=O)(=O)[OH:2]
product: O=C(O)CCC[OH+:1]S(=O)([O-])=[O:2]
bonds: broken O2–H3; formed O1–H3
barrier: 42.4 ± 0.8 kcal/mol

reactant: O=C(O)C[CH2:2][CH2:1][O:3]S(=O)(O)=[O:4]
product: O=C(O)C[CH:2]=[CH2:1].O=S(O)(=[O:3])[OH:4]
bonds: broken C1–O3, C2–H5; formed O4–H5
barrier: 53.3 ± 0.8 kcal/mol

reactant: O=S(=O)(O)OCC[CH2:1][C:2](=O)[OH:3]
product: O=S(=O)(O)OCC[CH3:1].O=[C:2]=[O:3]
bonds: broken C1–C2, O3–H4; formed C1–H4
barrier: 77.4 ± 0.8 kcal/mol

reactant: O=S(=O)(O)OCC[CH2:1]C(O)=[O:2]
product: O=S(=O)(O)OCC[CH:1]=C(O)[OH:2]
bonds: broken C1–H3; formed O2–H3
barrier: 84.6 ± 0.8 kcal/mol

reactant: O=C(O)CC[CH2:1]O[S:2](=O)(O)=[O:3]
product: O=C(O)CC[CH:1]1O[S:2]1(=O)(O)[OH:3]
bonds: broken C1–H4; formed C1–S2, O3–H4
barrier: 88.4 ± 0.8 kcal/mol

reactant: CCC[CH:1]1[CH2:2][CH2:3][CH2:4]1
product: CCC[CH:1]=[CH2:4].[CH2:2]=[CH2:3]
bonds: broken C1–C2, C3–C4
barrier: 67.5 ± 2.0 kcal/mol

reactant: CCC[CH:1]1C[CH2:2][CH2:3]1
product: CCC[C:1](C[CH3:2])=[CH2:3]
bonds: broken C1–H4, C2–C3; formed C2–H4
barrier: 78.2 ± 2.0 kcal/mol

reactant: CCC[CH:1]1[CH2:2]C[CH2:3]1
product: CCC/[CH:1]=[CH:2]/C[CH3:3]
bonds: broken C1–C3, C2–H4; formed C3–H4
barrier: 78.4 ± 2.0 kcal/mol

reactant: C1CC([CH2:3][CH2:2][CH3:1])C1
product: C1CC([CH:3]=[CH2:2])C1.[CH4:1]
bonds: broken C1–C2, C3–H4; formed C1–H4
barrier: 98.4 ± 2.0 kcal/mol

reactant: CC([O:3][CH2:1][CH2:2]CC(F)(F)F)=[O:4]
product: CC(=[O:3])[OH:4].FC(F)(F)C[CH:2]=[CH2:1]
bonds: broken C1–O3, C2–H5; formed O4–H5
barrier: 53.2 ± 0.8 kcal/mol

reactant: FC(F)(F)CCCOC([CH3:1])=[O:2]
product: FC(F)(F)CCCOC(=[CH2:1])[OH:2]
bonds: broken C1–H3; formed O2–H3
barrier: 74.9 ± 0.8 kcal/mol

reactant: CC(=O)OCC[CH2:1][C:2](F)(F)[F:3]
product: CC(=O)OCC[CH:1]=[C:2](F)F.[FH:3]
bonds: broken C1–H4, C2–F3; formed F3–H4
barrier: 76.8 ± 0.8 kcal/mol

reactant: O=[C:2]([O:1]CCCC(F)(F)F)[CH3:3]
product: FC(F)(F)CCC[OH:1].O=[C:2]=[CH2:3]
bonds: broken O1–C2, C3–H4; formed O1–H4
barrier: 77.6 ± 0.8 kcal/mol

reactant: C[C:3](=O)[O:2][CH2:1]CCC(F)(F)F
product: C[CH:3]=O.FC(F)(F)CC[CH:1]=[O:2]
bonds: broken C1–H4, O2–C3; formed C3–H4
barrier: 78.9 ± 0.8 kcal/mol

reactant: C[C:2](OC[CH2:1]CC(F)(F)F)=[O:3]
product: C[C@@:2]1([OH:3])OC[C@@H:1]1CC(F)(F)F
bonds: broken C1–H4; formed C1–C2, O3–H4
barrier: 92.1 ± 0.8 kcal/mol

reactant: FC(F)(F)[CH2:1][CH2:2][CH2:3]C=[CH2:4]
product: C(=[CH2:3])[CH3:4].FC(F)(F)[CH:1]=[CH2:2]
bonds: broken C1–H5, C2–C3; formed C4–H5
barrier: 59.1 ± 0.6 kcal/mol

reactant: C=CCC[CH2:1][C:2](F)(F)[F:3]
product: C=CCC[CH:1]=[C:2](F)F.[FH:3]
bonds: broken C1–H4, C2–F3; formed F3–H4
barrier: 76.1 ± 0.6 kcal/mol

reactant: F[C:1](F)(CCC[CH:3]=[CH2:4])[F:2]
product: F[C:1]1(F)CCC[CH:3]1[CH2:4][F:2]
bonds: broken C1–F2; formed C1–C3, F2–C4
barrier: 96.0 ± 0.6 kcal/mol

reactant: FC(F)(F)[CH2:1]CC[CH:2]=[CH2:3]
product: FC(F)(F)[CH:1]1CC[CH2:2][CH2:3]1
bonds: broken C1–H4; formed C1–C3, C2–H4
barrier: 99.9 ± 0.6 kcal/mol

reactant: F[C:1](F)(CCC[CH:3]=[CH2:4])[F:2]
product: F[C:1]1(F)CCC[CH:3]([F:2])[CH2:4]1
bonds: broken C1–F2; formed C1–C4, F2–C3
barrier: 101.6 ± 0.6 kcal/mol

reactant: Cc1ccc(CC[CH2:1][CH2:2][Cl:3])cc1
product: Cc1ccc(CC[CH:1]=[CH2:2])cc1.[ClH:3]
bonds: broken C1–H4, C2–Cl3; formed Cl3–H4
barrier: 61.0 ± 0.8 kcal/mol

reactant: C[c:3]1cc[c:2](C[CH2:1]CCCl)cc1
product: C[C@H:3]1C=C[C@:2]2(C=C1)C[C@H:1]2CCCl
bonds: broken C1–H4; formed C1–C2, C3–H4
barrier: 89.7 ± 0.9 kcal/mol

reactant: c1cc(CC[CH2:1][CH2:2][NH2:3])ccn1
product: [NH3:3].c1cc(CC[CH:1]=[CH2:2])ccn1
bonds: broken C1–H4, C2–N3; formed N3–H4
barrier: 73.2 ± 0.8 kcal/mol

reactant: c1c[c:2](CCCC[NH2:1])[cH:3]cn1
product: C1=C[C@H:2]2CCCC[NH:1][C@@H:3]2C=N1
bonds: broken N1–H4; formed N1–C3, C2–H4
barrier: 84.5 ± 0.8 kcal/mol

reactant: c1cc(CC[CH2:1][CH2:2][NH2:3])ccn1
product: [CH2:2]=[NH:3].c1cc(CC[CH3:1])ccn1
bonds: broken C1–C2, N3–H4; formed C1–H4
barrier: 86.2 ± 2.1 kcal/mol

reactant: N[CH2:1]CCCc1c[cH:3]nc[cH:2]1
product: N[C@H:1]1CCCC2=C[C@@H:3]1N=C[CH2:2]2
bonds: broken C1–H4; formed C1–C3, C2–H4
barrier: 90.8 ± 0.8 kcal/mol